Computed reactions, easiest found (electronic energies, gas phase; products apart, ions in contact; closed-shell steps only)

Reactions of CN(C)C1(C)CC=C(O)O1

| product | reaction energy (kJ/mol) | barrier (kJ/mol) | kind |
|---|---|---|---|
| CC(/C=C\C(=O)O)N(C)C | -35 ± 3 | 177 ± 3 |  |
| CN(C)C(C)(O)CC=C=O | 37 ± 3 | 216 ± 3 |  |
| C/C(=C/CC(=O)O)N(C)C | -45 ± 3 | 238 ± 3 |  |
| CN(C)C1(C)CCC(=O)O1 | -97 ± 3 | 241 ± 3 | [1,3] hydrogen shift |
| C/N=C(\C)CC(C)C(=O)O | -103 ± 3 | 256 ± 3 |  |

Reactions of C=C1C=N/C1=C(/C)O

| product | reaction energy (kJ/mol) | barrier (kJ/mol) | kind |
|---|---|---|---|
| C=C1C=[NH+]/C1=C(/C)[O-] | 83 ± 2 | 144 ± 2 | [1,4] hydrogen shift |
| C=C=C1N=CC1=C.O | 145 ± 2 | 360 ± 2 | loss of water |
| CC(=O)C1=NC=C1C | 79 ± 2 | 372 ± 2 | [1,7] hydrogen shift |

Reactions of C=C=CC(S)NC

| product | reaction energy (kJ/mol) | barrier (kJ/mol) | kind |
|---|---|---|---|
| C=C=CC([S-])[NH2+]C | 66 ± 2 | 114 ± 2 | [1,3] hydrogen shift |
| C=C=C/C=N\C.S | 53 ± 2 | 153 ± 2 | loss of hydrogen sulfide |
| C#C/C=C/NC.S | 52 ± 2 | 168 ± 2 | loss of hydrogen sulfide |
| C#CC.C/N=C\S | 57 ± 2 | 216 ± 2 |  |
| C=C=C.CNC=S | 14 ± 2 | 258 ± 2 |  |

Reactions of CC(=O)/C(CCBr)=N\O

| product | reaction energy (kJ/mol) | barrier (kJ/mol) | kind |
|---|---|---|---|
| Br.C=C/C(=N/O)C(C)=O | 83 ± 3 | 250 ± 3 | loss of hydrogen bromide |
| CC=O.[O-][N+]#CCCBr | 152 ± 3 | 288 ± 3 | loss of acetaldehyde |
| C=C(O)/C(CCBr)=N\O | 43 ± 3 | 291 ± 3 | [1,3] hydrogen shift |
| CC(=O)C(CCBr)N=O | 68 ± 3 | 296 ± 3 | [1,3] hydrogen shift |
| C.O=C=C(CCBr)N=O | 143 ± 3 | 304 ± 3 | loss of methane |

Reactions of S=COC#CC#CS

| product | reaction energy (kJ/mol) | barrier (kJ/mol) | kind |
|---|---|---|---|
| S=C=CC#COC=S | -41 ± 2 | 176 ± 2 |  |

Reactions of C=NC(=C=O)C(C)(C)C

| product | reaction energy (kJ/mol) | barrier (kJ/mol) | kind |
|---|---|---|---|
| CC(C)(C)C12CN1C2=O | 52 ± 3 | 209 ± 3 |  |
| C=NC1(C=O)CC1(C)C | 17 ± 3 | 213 ± 3 |  |
| C#N.CC(C)(C)C#CO | 126 ± 3 | 252 ± 3 | loss of hydrogen cyanide |
| C/N=C1\C(=O)CC1(C)C | -30 ± 3 | 291 ± 3 |  |

Reactions of CC(=N)ONC#N

| product | reaction energy (kJ/mol) | barrier (kJ/mol) | kind |
|---|---|---|---|
| CC(=[NH2+])ON=C=[N-] | 43 ± 2 | 63 ± 2 | [1,4] hydrogen shift |
| CC(=O)NN=C=N | -102 ± 2 | 140 ± 3 | [3,3] sigmatropic shift |
| Cc1nc(=N)[nH]o1 | -84 ± 2 | 256 ± 2 |  |

Reactions of F[B-](F)(F)[NH2+]Cc1ccccc1

| product | reaction energy (kJ/mol) | barrier (kJ/mol) | kind |
|---|---|---|---|
| F.FB(F)NCc1ccccc1 | 134 ± 4 | 181 ± 4 | loss of hydrogen fluoride |
| F[B-](F)(F)[NH+]1CC2=CC=CCC21 | 193 ± 4 | 373 ± 4 |  |

Reactions of CC(N)(N=C=N)NO

| product | reaction energy (kJ/mol) | barrier (kJ/mol) | kind |
|---|---|---|---|
| C/C(N)=N\O.N=C=N | 16 ± 2 | 124 ± 2 |  |
| CC(N)(O)NN=C=N | -45 ± 2 | 230 ± 2 |  |
| C/C(N=C=N)=N/O.N | 17 ± 2 | 236 ± 2 | loss of ammonia |
| CC(=N)N=C=N.NO | 68 ± 2 | 271 ± 2 |  |

Reactions of C=C(N)/C=N\C(C)(F)SC

| product | reaction energy (kJ/mol) | barrier (kJ/mol) | kind |
|---|---|---|---|
| C=C(N)C/N=C(/C)F.C=S | 70 ± 3 | 176 ± 3 |  |
| C=C(N)C=[N+]=C(C)F.C[S-] | 198 ± 9 | 202 ± 9 | dissociation |
| CSC(C)(F)/N=C\C(C)=N | -6 ± 3 | 273 ± 3 | [1,3] hydrogen shift |
| CC/C(N)=C\N=C(/F)SC | -35 ± 3 | 294 ± 3 | [1,5] shift of a group |

Reactions of C=C1CO[C@@H](O)C[C@@]1(C)S

| product | reaction energy (kJ/mol) | barrier (kJ/mol) | kind |
|---|---|---|---|
| C=C(CO)C(C)(S)CC=O | 54 ± 3 | 198 ± 3 |  |
| C=C(C)C(C)(S)CC(=O)O | -69 ± 3 | 271 ± 3 |  |
| C[C@@]1(S)C[C@H]2OC[C@]1(C)O2 | -22 ± 3 | 280 ± 3 |  |
| C=C1COC=CC1(C)S.O | 65 ± 3 | 290 ± 3 | loss of water |
| C=C(CO)C(C)(S)/C=C/O | 84 ± 3 | 328 ± 3 |  |
| C=C(COC(C)O)C(C)=S | 60 ± 3 | 346 ± 3 |  |
| C=C(COC=O)C(C)(C)S | -12 ± 3 | 364 ± 3 |  |

Reactions of CC[C@@H](N)[C@H](C)CSC

| product | reaction energy (kJ/mol) | barrier (kJ/mol) | kind |
|---|---|---|---|
| CCC([NH3+])[C-](C)CSC | 294 ± 3 | 302 ± 3 | [1,3] hydrogen shift |
| CC/C=C(/C)CSC.N | 49 ± 3 | 306 ± 3 | loss of ammonia |